Lowest calculated barriers found (electronic energies, gas phase; reactants and products apart; closed-shell steps only)

reaction, barrier, reaction energy (kcal/mol)
ClCCC1C[Cl+]1>>ClC[CH+]CCCl,17 ± 1,13 ± 1
ClCCC1C[Cl+]1>>Cl[CH+]CCCCl,19 ± 1,4 ± 1
ClCCC1C[Cl+]1>>ClCC1C[Cl+]C1,27 ± 1,4 ± 1
C=CC1(N)CCCCC1>>C=CCCC/C(N)=C\C,64 ± 1,17 ± 1
C=CC1(N)CCCCC1>>C[C@H]1[C@@H]2CC[C@@]1(N)CC2,94 ± 1,-11 ± 1
C=CC1(N)CCCCC1>>C=CC(=N)CCCCC,102 ± 1,12 ± 1
COC1=CNS1>>COC(=S)C=N,20 ± 2,-34 ± 1
CN(S)C(C)(O)C(=O)O>>CC(=O)C(=O)O.CNS,43 ± 1,12 ± 1
CN(S)C(C)(O)C(=O)O>>CN1SC(O)(O)C1(C)O,45 ± 1,17 ± 1
CN(S)C(C)(O)C(=O)O>>CN1SC(=O)C1(C)O.O,52 ± 1,19 ± 1
CN(S)C(C)(O)C(=O)O>>CC(=O)N(C)S.O.[C-]#[O+],52 ± 1,10 ± 1
CN(S)C(C)(O)C(=O)O>>CC(O)N(C)S.O=C=O,77 ± 1,-7 ± 1
C[C@H]1[C@H]2NC[C@@H]1N(C(N)=O)S2>>C[C@@H]1[C@@H](/N=C(/N)O)C=[NH+][C@H]1[S-],74 ± 2,31 ± 1
CC(=O)C#CC#CO/C=C\N>>C#CC#CC(C)=O.N=CC=O,56 ± 1,1 ± 1
CC(C)CC[C@H]1N[C@@H]1S>>CC(C)CCC(N)C=S,33 ± 1,-11 ± 1
CC(C)CC[C@H]1N[C@@H]1S>>CC(C)CCCNC=S,58 ± 1,-23 ± 1
Cn1c(O)nc(=N)n1F.NCC(=S)Cl>>Cn1c(O)nc(NC([S-])(Cl)CN)[n+]1F,19 ± 1,6 ± 1